Calculated start, saddle point and product (electronic energies, gas phase; ±0.03 eV)

C/C=N/C(OC#N)SC → CS/C=N\C(C)N=C=O ([3,3] sigmatropic shift)

Reactant (Å):
C -2.235 -1.264 -0.073
C -0.896 -0.629 0.038
N -0.252 -0.276 -1.000
C 1.073 0.258 -0.860
O 2.004 -0.738 -1.365
C 1.866 -1.904 -0.821
N 1.758 -2.958 -0.348
S 1.700 0.779 0.768
C 0.681 2.259 0.934
H -2.211 -2.244 0.406
H -2.979 -0.667 0.456
H -2.521 -1.373 -1.115
H -0.478 -0.482 1.037
H 1.188 1.089 -1.551
H 1.042 2.784 1.814
H 0.799 2.903 0.065
H -0.368 2.008 1.071

Transition state (Å), 0.70 eV above it:
C -1.893 -1.728 -0.105
C -0.646 -0.933 0.016
N -0.325 -0.088 -0.952
C 0.817 0.588 -0.832
O 2.129 -0.798 -1.234
C 1.554 -1.788 -0.801
N 0.794 -2.572 -0.332
S 1.603 1.065 0.709
C 0.607 2.556 0.961
H -1.827 -2.635 0.486
H -2.718 -1.120 0.275
H -2.087 -1.967 -1.146
H -0.183 -0.842 0.997
H 1.070 1.224 -1.671
H 1.013 3.045 1.844
H 0.702 3.228 0.111
H -0.439 2.311 1.132

Product (Å), at -1.33 eV:
C -1.557 -2.362 -0.314
C -0.541 -1.303 0.051
N -0.734 -0.131 -0.793
C -0.213 0.963 -0.409
O 2.574 -1.511 -1.640
C 1.662 -1.631 -0.919
N 0.803 -1.837 -0.095
S 0.754 1.228 1.032
C 0.922 3.021 0.925
H -1.414 -3.250 0.297
H -2.562 -1.973 -0.157
H -1.445 -2.622 -1.364
H -0.649 -1.026 1.104
H -0.346 1.848 -1.027
H 1.547 3.322 1.761
H 1.414 3.301 -0.003
H -0.045 3.508 1.008

Changing bonds at start, saddle and product (Å; atoms numbered as listed): C4–O5 1.45, 1.95, 3.92; C2–N7 3.55, 2.21, 1.45